Easiest reactions found, calculated (gas phase, electronic energies; reactants and products apart; closed-shell steps only; from a machine-learned potential, ±2 kJ/mol)

Start: NNC1OCNC1=O
→ N/N=C/C(=O)NCO: activation energy 203 kJ/mol; energy change -28 kJ/mol
→ NNC1OCN=C1O: activation energy 225 kJ/mol; energy change 30 kJ/mol  ([1,3] hydrogen shift)
→ N=N.OC1=COCN1: activation energy 256 kJ/mol; energy change 210 kJ/mol
→ N.N=C1OCNC1=O: activation energy 267 kJ/mol; energy change -76 kJ/mol  (loss of ammonia)
→ C=[NH+]C(=O)C([O-])NN: activation energy 279 kJ/mol; energy change 213 kJ/mol  (ring opening)
→ NCOC1NNC1=O: activation energy 283 kJ/mol; energy change 80 kJ/mol
→ C=NC(=O)C(O)NN: activation energy 304 kJ/mol; energy change 69 kJ/mol

Start: C#CCC(C)=N.C=COC
→ C#CCC(=C)NC(C)OC: activation energy 162 kJ/mol; energy change -72 kJ/mol  (addition)
→ C#CC/C(C)=N/C(C)OC: activation energy 218 kJ/mol; energy change -84 kJ/mol  (addition)